Loss of formaldehyde, calculated barrier and reaction energy (electronic energies, gas phase; products apart; closed-shell steps only; ±0.6 kcal/mol)

barrier, reaction energy in kcal/mol
COCO[C@@]12CC[C@@H](CN1)C2 → C=O.CO[C@@]12CC[C@@H](CN1)C2: 79.4, 16.6
O=C(O)C/C=C(\CO)C1CC1 → C=O.O=C(O)C/C=C/C1CC1: 90.6, 21.5
C=NC(=O)[C@@](C)(OC)[C@@H](C)O → C=N/C(O)=C(/C)C(C)O.C=O: 67.3, 22.4
NC(CBr)N1CO1 → BrCC1NN1.C=O: 57.1, 6.9
Cc1cc(O)c(CO)cc1C → C=O.Cc1ccc(O)cc1C: 87.0, 23.3
CC1=NC(C=O)OCCC1 → C=O.CC1=N[CH-][O+]=CCC1: 73.2, 62.8